Isomers by computed energy, kcal/mol (gas phase, electronic energies; best shapes found; machine-learned potential, ±0.6 kcal/mol)

isomer,energy
C[C@@H](O)[C@@H]1CCC(N)=N1,0
C=C[C@H](N)/N=C/[C@@H](C)O,33
C[C@@H](O)/C=N/[C@H]1N[C@@H]1C,41
C=CC(N)N/C=C(\C)O,41